Computed activation energies (gas phase, electronic energies; relative to separate molecules; machine-learned potential, ±2 kJ/mol)

reactant: CBC.CCC#N
product: CC/C=N/B(C)C
barrier: 38 kJ/mol

reactant: CBC.CCC#N
product: CC/C=N\B(C)C
barrier: 40 kJ/mol

reactant: CBC.CCC#N
product: CB/N=C(/C)CC
barrier: 104 kJ/mol

reactant: CBC.CCC#N
product: CBN=C(C)CC
barrier: 107 kJ/mol

reactant: CBC.CCC#N
product: C.CBC(C)C#N
barrier: 152 kJ/mol

reactant: CBC.CCC#N
product: C.CBCCC#N
barrier: 168 kJ/mol

reactant: CBC.CCC#N
product: CB/C(CC)=N\C
barrier: 200 kJ/mol

reactant: CBC.C[Si](C)(C)C#N
product: CB(C)/N=C\[Si](C)(C)C
barrier: 51 kJ/mol

reactant: CBC.C[Si](C)(C)C#N
product: CB(C)C#N.C[SiH](C)C
barrier: 77 kJ/mol

reactant: CBC.C[Si](C)(C)C#N
product: CB/N=C(/C)[Si](C)(C)C
barrier: 127 kJ/mol

reactant: CBC.C[Si](C)(C)C#N
product: CBCC(=N)[Si](C)(C)C
barrier: 367 kJ/mol